Substituent effects on [R]C=CC=O with nitrone ([3+2] cycloaddition), computed (electronic energies, gas phase; relative to separate molecules; lowest routes found; machine-learned potential, ±0.03 eV)

R = methylsulfonyl: C=[N+](C)[O-].CS(=O)(=O)/C=C/C=O → CN1C[C@H](S(C)(=O)=O)[C@@H](C=O)O1

| R | barrier relative to R = H (eV) | reaction energy (eV) |
|---|---|---|
| methylsulfonyl | -0.34 | -1.49 |
| H | 0.00 | -1.30 |
| propargyl | +0.07 | -1.30 |
| propynyl | +0.11 | -1.11 |
| dimethylamino | +0.48 | -0.79 |
(R = H: 0.32 eV)